Computed reactant, transition state and product (electronic energies, gas phase; ±0.8 kcal/mol)

CN(/C=C/CCl)CS(C)(=O)=O → CN(C=S(C)(=O)O)/C=C/CCl ([1,3] hydrogen shift)

23
reactant, positions in Å
C -1.50 -1.47 -0.46
C -1.12 -0.42 0.27
N -0.53 0.73 -0.22
C -0.25 0.83 -1.63
C 0.09 1.63 0.70
C -2.18 -2.63 0.17
Cl -3.93 -2.71 -0.28
S 1.63 1.06 1.44
C 2.66 0.65 0.07
O 1.35 -0.16 2.15
O 2.20 2.18 2.13
H -1.36 -1.50 -1.54
H -1.26 -0.42 1.34
H -1.18 0.71 -2.19
H 0.16 1.81 -1.85
H 0.45 0.06 -1.97
H -0.54 1.81 1.57
H 0.30 2.58 0.22
H -1.77 -3.58 -0.16
H -2.15 -2.57 1.25
H 2.22 -0.17 -0.48
H 3.61 0.34 0.50
H 2.80 1.53 -0.55

23
transition state, 60 kcal/mol above the reactant
C -1.85 -1.56 -0.18
C -1.28 -0.45 0.31
N -0.66 0.54 -0.43
C -0.58 0.38 -1.87
C 0.18 1.44 0.23
C -2.53 -2.52 0.72
Cl -4.33 -2.51 0.49
S 1.74 0.86 0.87
C 3.31 1.25 0.13
O 1.73 -0.52 1.23
O 1.66 1.90 1.99
H -1.85 -1.79 -1.24
H -1.28 -0.25 1.37
H -1.57 0.18 -2.27
H -0.21 1.31 -2.30
H 0.08 -0.44 -2.15
H 0.54 1.99 1.66
H 0.38 2.34 -0.35
H -2.23 -3.55 0.53
H -2.36 -2.28 1.76
H 3.44 0.59 -0.72
H 4.08 1.07 0.88
H 3.30 2.29 -0.17

23
product, 48 kcal/mol relative to the reactant
C -1.80 -1.64 -0.27
C -1.31 -0.51 0.25
N -0.63 0.47 -0.44
C -0.37 0.27 -1.85
C 0.12 1.42 0.29
C -2.57 -2.58 0.57
Cl -4.35 -2.56 0.18
S 1.58 1.00 0.90
C 3.12 1.30 0.05
O 1.65 -0.36 1.37
O 1.84 2.13 1.98
H -1.68 -1.90 -1.31
H -1.44 -0.28 1.30
H -1.30 0.03 -2.37
H 0.04 1.19 -2.26
H 0.34 -0.55 -2.02
H 0.98 2.28 2.40
H 0.03 2.48 0.04
H -2.28 -3.62 0.42
H -2.50 -2.33 1.63
H 3.15 0.58 -0.77
H 3.95 1.13 0.73
H 3.12 2.32 -0.33

Changing bonds at start, saddle and product (Å; atoms numbered as listed): C5-H17 1.09, 1.58, 2.44; O11-H17 2.82, 1.18, 0.97